Calculated reactions and barriers (gas phase, electronic energies; products apart; ±0.4 kcal/mol)

CCC([OH:1])=[C:2]=C(O)OC>>CCC(=[O:1])/[CH:2]=C(/O)OC
broken O1-H3; formed C2-H3
barrier 40.4 kcal/mol, energy change -27.8 kcal/mol

CCC(=C=[C:2](OC)[OH:3])[OH:1]>>CCC(C#[C:2]OC)=[O:1].[OH2:3]
broken O1-H4, C2-O3; formed O3-H4
barrier 40.7 kcal/mol, energy change +16.2 kcal/mol

CCC(=C=[C:2](O)[O:3]C)[OH:1]>>CCC(C#[C:2]O)=[O:1].C[OH:3]
broken O1-H4, C2-O3; formed O3-H4
barrier 41.0 kcal/mol, energy change +21.4 kcal/mol

CC[C:1](O)=C=[C:2](O)[O:3][CH3:4]>>CC[CH:1](O)C#[C:2]O.[O:3]=[CH2:4]
broken C2-O3, C4-H5; formed C1-H5
barrier 56.1 kcal/mol, energy change +31.1 kcal/mol

COC(O)=C=[C:2]([CH2:1]C)[OH:3]>>COC(O)=C=[C:2]=[O:3].C[CH3:1]
broken C1-C2, O3-H4; formed C1-H4
barrier 90.7 kcal/mol, energy change +0.2 kcal/mol

CC(N=[NH:2])=C(C)[CH3:1]>>CC(/C(C)=N\[NH2:2])=[CH2:1]
broken C1-H3; formed N2-H3
barrier 29.0 kcal/mol, energy change -2.0 kcal/mol